Calculated reactions (gas phase, electronic energies; relative to the pair in contact; products in contact; ±0.7 kcal/mol)

C=[N+]([O-])[O-:3].CC[CH2:1][N:2]=C=O → C=[N+]([O-])[O:3][CH2:1]CC.[O-]C#[N:2] (substitution at carbon): broken C1-N2; formed C1-O3; barrier 28 kcal/mol; energy change +1 kcal/mol